Loss of methanol, calculated (electronic energies, gas phase; products apart, ions in contact; closed-shell steps only; ±2 kJ/mol)

(barrier, reaction energy; kJ/mol)
O=C(CO)NS → CO.O=C=NS: 359, 99
C=C/C=N\COC → C1=CCN=C1.CO: 306, -27
COC1(C)CNC=C1O → CC1=C(O)C=NC1.CO: 230, 19
C=CC(=C)[C@H](O)[C@H](C)OC → C=CC(=C)/C(O)=C\C.CO: 306, 59
C=NCC(=O)C(S)(CC)OC → C=NCC(=O)C(=S)CC.CO: 155, 57
CSC([O-])(O)COC(F)(F)F → CO.O=C([S-])COC(F)(F)F: 328, -42